Calculated barriers for different R in [R]CO with isoprene (addition) (gas phase, no zero-point energy; relative to separate molecules; lowest routes found; from a machine-learned potential)

R = phenoxy: C=CC(=C)C.OCOc1ccccc1 → CC(C)=CCOCOc1ccccc1

R,barrier / eV,reaction energy / eV
chloro,2.11 ± 0.03,-0.63 ± 0.02
H,2.16 ± 0.01,-0.56 ± 0.01
trifluoromethoxy,2.18 ± 0.04,-0.49 ± 0.04
mercapto,2.32 ± 0.03,-0.54 ± 0.02
phenoxy,2.38 ± 0.03,-0.59 ± 0.02